Lowest calculated barriers found (gas phase, electronic energies; relative to the pair in contact; products in contact; ±0.8 kcal/mol)

{"reactant": "C=CC(=O)CS(C)=O.C=C[O-]", "reactions_kcal_mol": [{"product": "C=C/C([O-])=C\\S(C)=O.C=CO", "barrier": 5.7, "reaction_energy": -3.6, "type": "hydrogen transfer between molecules"}]}